Calculated reactions, lowest barriers found (gas phase, electronic energies; reactants and products apart; closed-shell steps only)

Reactions of OCC/C(=C/Cl)NC1=NN1

| product | reaction energy (kJ/mol) | barrier (kJ/mol) |
|---|---|---|
| N=C=NC(Cl)C(=N)CCO | -200 ± 3 | 125 ± 3 |
| C=C(CCl)NC1=NN1.C=O | +89 ± 3 | 180 ± 3 |
| NN=C=N/C(=C\Cl)CCO | -58 ± 3 | 271 ± 3 |
| C=C/C(=C/Cl)NC1=NN1.O | +57 ± 3 | 291 ± 3 |

Reactions of CCSC(C)C#N

| product | reaction energy (kJ/mol) | barrier (kJ/mol) |
|---|---|---|
| CC=C=N.CC=S | +195 ± 2 | 232 ± 2 |

Reactions of C=C(C#N)CC.O=C(O)CBr

| product | reaction energy (kJ/mol) | barrier (kJ/mol) |
|---|---|---|
| CC[C@](C)(C#N)[C@H](Br)C(=O)O | -91 ± 3 | 331 ± 3 |

Reactions of COC(=O)C(=O)C(F)=S

| product | reaction energy (kJ/mol) | barrier (kJ/mol) |
|---|---|---|
| COC(=O)C(F)=S.[C-]#[O+] | -6 ± 3 | 239 ± 3 |
| COC(=S)C(=O)C(=O)F | -16 ± 3 | 260 ± 3 |
| COC1(C(F)=S)OC1=O | +115 ± 3 | 284 ± 3 |

Reactions of C=CC1=CP(C)C1C

| product | reaction energy (kJ/mol) | barrier (kJ/mol) |
|---|---|---|
| C=CC(=C/C)/C=P/C | +22 ± 2 | 129 ± 2 |
| C=C/C(=C/C)CP=C | +37 ± 2 | 316 ± 9 |
| C=C/C(=C\C)CP=C | +39 ± 2 | 321 ± 9 |
| C.C=CC1=C(C)P=C1 | +179 ± 2 | 331 ± 3 |
| C/C=C1/[C@H](C)P2C[C@@H]12 | +1 ± 2 | 345 ± 3 |

Reactions of C=C1[C@H](C)[C@@H]1Cl.CC(O)C#CCl

| product | reaction energy (kJ/mol) | barrier (kJ/mol) |
|---|---|---|
| CC1=C(C/C(=C/Cl)[C@H](C)O)[C@H]1Cl | -183 ± 4 | 146 ± 4 |

Reactions of CS[C@H](C)[C@H](C)[C@@](C)(N)O

| product | reaction energy (kJ/mol) | barrier (kJ/mol) |
|---|---|---|
| CS[C@H](C)[C@H](C)C(C)=O.N | +22 ± 3 | 173 ± 3 |
| C=C(N)[C@@H](C)[C@@H](C)SC.O | +55 ± 3 | 234 ± 3 |
| CS[C@H](C)[C@H](C)C(C)=N.O | +43 ± 3 | 238 ± 3 |
| CC(N)=O.CCC(C)SC | -16 ± 3 | 332 ± 3 |
| C.CS[C@H](C)[C@H](C)C(N)=O | -29 ± 3 | 344 ± 3 |
| CSC(C)/C(C)=C(/C)O.N | +59 ± 3 | 348 ± 3 |
| C.CS[C@H](C)[C@H](C)C(=N)O | +23 ± 3 | 402 ± 3 |

Reactions of C=C(C)CSCO

| product | reaction energy (kJ/mol) | barrier (kJ/mol) |
|---|---|---|
| C=C(C)C.OC=S | +32 ± 2 | 186 ± 2 |
| CC1(C)CSCO1 | -53 ± 2 | 217 ± 2 |
| C=C(C)CS.C=O | +83 ± 2 | 229 ± 2 |
| C=C(C)C=S.CO | +86 ± 2 | 286 ± 2 |
| CC1COCSC1 | -39 ± 2 | 300 ± 2 |
| CC1(O)CCSC1 | -92 ± 2 | 396 ± 9 |